Substituent effects on [R]CC(=O)Cl with cyanide (substitution at carbon), calculated (electronic energies, gas phase; relative to the pair in contact; products in contact; lowest routes found; ±0.6 kcal/mol)

R = phenoxy: O=C(Cl)COc1ccccc1.[C-]#N → [C-]#[N+]C(=O)COc1ccccc1.[Cl-]

| R | barrier (kcal/mol) | reaction energy (kcal/mol) |
|---|---|---|
| chloro | 3 | -6 |
| phenoxy | 6 | -7 |
| H | 6 | -6 |
| methoxy | 7 | -2 |
| ethynyl | 7 | -7 |